Reactions found by calculation (gas phase, electronic energies; reactants and products apart; closed-shell steps only; machine-learned potential)

reactant: C/N=C/[C:3](SO)([CH2:2][CH2:1]C)[Cl:4]
product: C/N=C/[C:3](SO)([CH2:1]C)[CH2:2][Cl:4]
bonds: broken C1-C2, C3-Cl4; formed C1-C3, C2-Cl4
barrier: 67.5 ± 0.7 kcal/mol
reaction energy: 0.9 ± 0.7 kcal/mol

reactant: CSC(=[CH2:1])[CH2:2][C:3](C)(C)[CH3:4]
product: CSC([CH3:1])=[CH2:2].C[C:3](C)=[CH2:4]
bonds: broken C2-C3, C4-H5; formed C1-H5
barrier: 59.0 ± 0.7 kcal/mol
reaction energy: 21.8 ± 0.6 kcal/mol

reactant: CS[C:2](CC(C)(C)[CH3:3])=[CH2:1]
product: CS[CH:2]1CC(C)(C)[CH2:3][CH2:1]1
bonds: broken C3-H4; formed C1-C3, C2-H4
barrier: 105.0 ± 0.6 kcal/mol
reaction energy: -12.6 ± 0.6 kcal/mol

reactant: N#CO[C:3](N)=[O:4].O=CC(=[CH2:1])[PH2:2]
product: N#CO[C:3](N)([CH2:1]C(C=O)=[PH:2])[OH:4]
bonds: broken P2-H5; formed C1-C3, H5-O4
barrier: 46.8 ± 0.8 kcal/mol
reaction energy: -5.4 ± 0.8 kcal/mol

reactant: N#COC([NH2:3])=[O:4].O=C[C:2](P)=[CH2:1]
product: N#COC(=[NH:3])[O:4][CH2:1][CH:2](P)C=O
bonds: broken N3-H5; formed C1-O4, C2-H5
barrier: 54.5 ± 0.8 kcal/mol
reaction energy: 9.0 ± 0.8 kcal/mol

reactant: CC(=[C:1]=CO)[CH2:2][CH2:3][NH2:4]
product: CC(/[CH:1]=C\O)=[CH2:2].[CH2:3]=[NH:4]
bonds: broken C2-C3, N4-H5; formed C1-H5
barrier: 46.8 ± 0.6 kcal/mol
reaction energy: 6.8 ± 0.6 kcal/mol

reactant: CC(CCN)=[C:1]=C[OH:2]
product: C/C(CCN)=[CH:1]/C=[O:2]
bonds: broken O2-H3; formed C1-H3
barrier: 49.6 ± 0.6 kcal/mol
reaction energy: -22.7 ± 0.6 kcal/mol

reactant: C[C:1](CC[NH2:3])=[C:2]=CO
product: C[C:1]1(/[CH:2]=C\O)CC[NH:3]1
bonds: broken N3-H4; formed C1-N3, C2-H4
barrier: 61.0 ± 0.6 kcal/mol
reaction energy: -10.6 ± 0.6 kcal/mol

reactant: CC(=C=CO)[CH2:1][CH2:2][NH2:3]
product: CC(=C=CO)[CH:1]=[CH2:2].[NH3:3]
bonds: broken C1-H4, C2-N3; formed N3-H4
barrier: 68.0 ± 0.6 kcal/mol
reaction energy: 12.7 ± 0.6 kcal/mol

reactant: NCCC(=C=[CH:2][OH:3])[CH3:1]
product: NCCC(C#[CH:2])=[CH2:1].[OH2:3]
bonds: broken C1-H4, C2-O3; formed O3-H4
barrier: 74.9 ± 0.6 kcal/mol
reaction energy: 14.6 ± 0.6 kcal/mol

reactant: CC(=C=CO)[CH2:1][CH2:2][NH2:3]
product: CC(=C=CO)[CH3:1].[CH2:2]=[NH:3]
bonds: broken C1-C2, N3-H4; formed C1-H4
barrier: 105.1 ± 0.6 kcal/mol
reaction energy: 22.5 ± 0.6 kcal/mol

reactant: C#CCO[SiH2][CH:1]([OH:2])[SH:3]
product: C#CCO[SiH2][CH:1]=[S:3].[OH2:2]
bonds: broken C1-O2, S3-H4; formed O2-H4
barrier: 40.0 ± 0.6 kcal/mol
reaction energy: 14.6 ± 0.6 kcal/mol

reactant: C#CCO[SiH2][CH:1]([OH:2])[SH:3]
product: C#CCO[SiH2][CH:1]=[O:2].[SH2:3]
bonds: broken C1-S3, O2-H4; formed S3-H4
barrier: 46.1 ± 0.6 kcal/mol
reaction energy: 20.1 ± 0.6 kcal/mol

reactant: OC(S)[SiH2:3]OC[C:2]#[CH:1]
product: O[C@H](S)[Si@@H:3]1OC[CH:2]=[CH:1]1
bonds: broken Si3-H4; formed C1-Si3, C2-H4
barrier: 56.9 ± 0.6 kcal/mol
reaction energy: -42.4 ± 0.6 kcal/mol

reactant: OC(S)[SiH2][O:3][CH2:2]C#[CH:1]
product: OC(S)[SiH2][O:3][CH:1]=C=[CH2:2]
bonds: broken C2-O3; formed C1-O3
barrier: 73.9 ± 0.6 kcal/mol
reaction energy: -1.8 ± 0.6 kcal/mol

reactant: CC(C)C1=N/C(=[CH:1]/[SH:2])CC1=O
product: CC(C)C1=[N+]=C([CH2:1][S-:2])CC1=O
bonds: broken S2-H3; formed C1-H3
barrier: 45.4 ± 0.8 kcal/mol
reaction energy: 41.5 ± 2.1 kcal/mol

reactant: CC(C)C1=N/C(=C/S)[CH2:1]C1=[O:2]
product: CC(C)C1=N/C(=C/S)[CH:1]=C1[OH:2]
bonds: broken C1-H3; formed O2-H3
barrier: 73.4 ± 0.8 kcal/mol
reaction energy: 6.2 ± 0.8 kcal/mol

reactant: CC(C)C1=N/[C:1](=C/[SH:2])[CH2:3]C1=O
product: CC(C)/C([N+]#[C:1]C=[S:2])=C(\[O-])[CH3:3]
bonds: broken C1-C3, S2-H4; formed C3-H4
barrier: 75.3 ± 0.8 kcal/mol
reaction energy: 38.3 ± 0.8 kcal/mol

reactant: CN1SC(=O)[C:1]12N[NH:2]2
product: CN1SC([O-])=[C:1]1[NH+]=[NH:2]
bonds: broken C1-N2
barrier: 36.8 ± 0.6 kcal/mol
reaction energy: 8.1 ± 0.6 kcal/mol

reactant: C[N:1]1SC(=O)[C:2]12N[NH:3]2
product: C[NH:1]SC(=O)[C:2]1=[N:3]N1
bonds: broken N1-C2, N3-H4; formed N1-H4
barrier: 54.4 ± 0.7 kcal/mol
reaction energy: 12.7 ± 0.6 kcal/mol

reactant: C[N:1]1[S:2][C:3](=O)[C:4]12NN2
product: C[N:1]=[C:4]1NN1.O=[C:3]=[S:2]
bonds: broken N1-S2, C3-C4
barrier: 54.9 ± 2.1 kcal/mol
reaction energy: -15.3 ± 0.6 kcal/mol

reactant: N1NC12C(=[O:4])[S:3][N:2]2[CH3:1]
product: N1NC1(C(=[S:3])[OH:4])[N:2]=[CH2:1]
bonds: broken C1-H5, N2-S3; formed O4-H5
barrier: 67.1 ± 0.6 kcal/mol
reaction energy: -10.3 ± 0.6 kcal/mol

reactant: N1N[C:4]12C(=[O:3])S[N:2]2[CH3:1]
product: N1N[C:4]1=C(S[N:2]=[CH2:1])[OH:3]
bonds: broken C1-H5, N2-C4; formed O3-H5
barrier: 79.1 ± 0.6 kcal/mol
reaction energy: 23.6 ± 0.6 kcal/mol

reactant: CCC(=N)[C@H:1]1[O:2][C@@H:3]1C
product: CCC(=N)[C:1](=[O:2])[CH2:3]C
bonds: broken C1-H4, O2-C3; formed C3-H4
barrier: 61.1 ± 2.1 kcal/mol
reaction energy: -22.9 ± 0.6 kcal/mol

reactant: CCC(=N)[C@H]1[O:1][C@@H:2]1[CH3:3]
product: CCC(=N)C([OH:1])[CH:2]=[CH2:3]
bonds: broken O1-C2, C3-H4; formed O1-H4
barrier: 63.2 ± 0.6 kcal/mol
reaction energy: -8.1 ± 0.6 kcal/mol

reactant: CCC(=N)[C@H:1]1[O:2][C@@H:3]1C
product: CCC(=N)[CH2:1][C:3](C)=[O:2]
bonds: broken C1-O2, C3-H4; formed C1-H4
barrier: 63.3 ± 2.1 kcal/mol
reaction energy: -23.6 ± 0.6 kcal/mol

reactant: CCC(=[NH:1])[C@H:2]1O[C@@H]1C
product: CC/C([NH2:1])=[C:2]1\OC1C
bonds: broken C2-H3; formed N1-H3
barrier: 69.0 ± 0.6 kcal/mol
reaction energy: 15.5 ± 0.6 kcal/mol

reactant: N[C@@H:1]1[O:2]CC=C(F)[C@H:3]1N
product: N/[CH:1]=[C:3](N)/C(F)=C\C[OH:2]
bonds: broken C1-O2, C3-H4; formed O2-H4
barrier: 61.3 ± 0.6 kcal/mol
reaction energy: 7.7 ± 0.6 kcal/mol

reactant: N[C@@H]1O[CH2:1]C=C(F)[C@H:2]1[NH2:3]
product: NC1O[CH:1]=CC(F)=[CH:2]1.[NH3:3]
bonds: broken C1-H4, C2-N3; formed N3-H4
barrier: 62.0 ± 0.7 kcal/mol
reaction energy: 8.2 ± 0.6 kcal/mol

reactant: N[C@@H]1C(F)=CC[O:3][C@H:2]1[NH2:1]
product: NC(/C(F)=C\C[OH:3])[CH:2]=[NH:1]
bonds: broken N1-H4, C2-O3; formed O3-H4
barrier: 65.9 ± 0.6 kcal/mol
reaction energy: 12.9 ± 0.6 kcal/mol

reactant: N[C@H]1[C@H:2]([NH2:1])[O:3][CH2:4]C=[C:5]1F
product: N[C@@H]([CH:2]=[O:3])[C@:5](F)(C=[CH2:4])[NH2:1]
bonds: broken N1-C2, O3-C4; formed N1-C5
barrier: 68.2 ± 0.6 kcal/mol
reaction energy: -1.4 ± 0.6 kcal/mol

reactant: N[C@@H:1]1OCC=C(F)[C@H]1[NH2:2]
product: N[C-:1]1OCC=C(F)C1[NH3+:2]
bonds: broken C1-H3; formed N2-H3
barrier: 68.5 ± 0.6 kcal/mol
reaction energy: 67.5 ± 0.6 kcal/mol

reactant: N[C@@H]1OC[CH:1]=[C:2](F)[C@H]1[NH2:3]
product: N[C@@H]1OC[CH2:1][C@:2]2(F)[C@H]1[NH:3]2
bonds: broken N3-H4; formed C1-H4, C2-N3
barrier: 85.9 ± 0.6 kcal/mol
reaction energy: 7.6 ± 0.6 kcal/mol

reactant: C[C:1]([OH:2])([F:3])[C:4](CO)=[S:5]
product: C[C:1](=[O:2])[C:4](CO)([F:3])[SH:5]
bonds: broken C1-F3, O2-H6; formed F3-C4, S5-H6
barrier: 31.6 ± 0.6 kcal/mol
reaction energy: -1.2 ± 0.6 kcal/mol

reactant: C[C:1](C(=S)CO)([OH:2])[F:3]
product: C[C:1](C(=S)CO)=[O:2].[FH:3]
bonds: broken C1-F3, O2-H4; formed F3-H4
barrier: 48.0 ± 0.6 kcal/mol
reaction energy: 10.6 ± 0.6 kcal/mol

reactant: OCC(=S)[C:2](O)([CH3:1])[F:3]
product: OCC(=S)[C:2](O)=[CH2:1].[FH:3]
bonds: broken C1-H4, C2-F3; formed F3-H4
barrier: 52.6 ± 0.6 kcal/mol
reaction energy: 14.0 ± 0.6 kcal/mol

reactant: CC(O)(F)C(=[S:1])[CH2:2]O
product: CC(O)(F)/C([SH:1])=[CH:2]\O
bonds: broken C2-H3; formed S1-H3
barrier: 60.4 ± 0.6 kcal/mol
reaction energy: -2.5 ± 0.6 kcal/mol

reactant: OCC(=S)[C:2](F)([CH3:1])[OH:3]
product: OCC(=S)[C:2](F)=[O:3].[CH4:1]
bonds: broken C1-C2, O3-H4; formed C1-H4
barrier: 92.0 ± 0.6 kcal/mol
reaction energy: 9.8 ± 0.6 kcal/mol

reactant: CC(SCCl)[OH:3].N1OC1[CH:2]=[CH2:1]
product: C[C@H](SCCl)[O:3][C@H:2]([C@H]1NO1)[CH3:1]
bonds: broken O3-H4; formed C1-H4, C2-O3
barrier: 55.3 ± 0.8 kcal/mol
reaction energy: -17.4 ± 0.8 kcal/mol

reactant: CC(SCCl)[OH:3].N1OC1[CH:2]=[CH2:1]
product: C[C@H](SCCl)[O:3][CH2:1][CH2:2][C@H]1NO1
bonds: broken O3-H4; formed C1-O3, C2-H4
barrier: 59.0 ± 0.8 kcal/mol
reaction energy: -15.2 ± 0.8 kcal/mol

reactant: Br[c:3]1cc[cH:4]o1.ClC/C(=N/[NH2:1])[OH:2]
product: ClC/C(=N/[NH2+:1][C@H:4]1C=C[C@H:3](Br)O1)[O-:2]
bonds: broken O2-H5; formed N1-C4, H5-C3
barrier: 30.4 ± 0.9 kcal/mol
reaction energy: -4.2 ± 0.8 kcal/mol

reactant: Brc1c[cH:3][cH:4]o1.N/[N:1]=C(/CCl)[OH:2]
product: N[N:1](C(CCl)=[O:2])[CH:4]1OC(Br)=C[CH2:3]1
bonds: broken O2-H5; formed N1-C4, H5-C3
barrier: 37.1 ± 0.8 kcal/mol
reaction energy: -14.3 ± 0.8 kcal/mol

reactant: Brc1c[cH:3][cH:4]o1.O/[C:2](CCl)=N\[NH2:1]
product: O[C@:2](CCl)(N=[NH:1])[C@@H:4]1OC(Br)=C[CH2:3]1
bonds: broken N1-H5; formed C2-C4, H5-C3
barrier: 37.3 ± 0.8 kcal/mol
reaction energy: 0.7 ± 0.8 kcal/mol

reactant: Brc1c[cH:3][cH:4]o1.O/[C:2](CCl)=N\[NH2:1]
product: O[C@:2](CCl)(N=[NH:1])[C@H:3]1C=C(Br)O[CH2:4]1
bonds: broken N1-H5; formed C2-C3, H5-C4
barrier: 37.6 ± 0.8 kcal/mol
reaction energy: 1.8 ± 0.8 kcal/mol

reactant: Br[c:3]1occ[cH:4]1.O/[C:2](CCl)=N\[NH2:1]
product: O[C@:2](CCl)(N=[NH:1])[C@@H:4]1C=CO[C@H:3]1Br
bonds: broken N1-H5; formed C2-C4, H5-C3
barrier: 39.8 ± 0.8 kcal/mol
reaction energy: -2.2 ± 0.8 kcal/mol

reactant: Br[c:3]1occ[cH:4]1.N/[N:1]=C(\O)[CH2:2]Cl
product: N[N:1](/C(O)=[CH:2]/Cl)[C:3]1(Br)OC=C[CH2:4]1
bonds: broken C2-H5; formed N1-C3, H5-C4
barrier: 49.6 ± 0.9 kcal/mol
reaction energy: 2.1 ± 0.8 kcal/mol